Lowest calculated barriers found (gas phase, no zero-point energy; products apart; closed-shell steps only)

# C=CCC(=O)CCCO
- C=CCC1(O)CCCO1: ΔE -6.1 ± 0.4 kcal/mol   activation energy 36.0 ± 0.4 kcal/mol
- C[C@@H]1CC(=O)[C@H]1CCO: ΔE -0.4 ± 0.4 kcal/mol   activation energy 66.5 ± 2.0 kcal/mol
- OCCCC1C=CCO1: ΔE 6.6 ± 0.4 kcal/mol   activation energy 73.8 ± 2.0 kcal/mol
- C#C.C=C(O)CCCO: ΔE 48.4 ± 0.4 kcal/mol   activation energy 74.4 ± 0.4 kcal/mol
- C=CC/C(O)=C/CCO: ΔE 8.8 ± 0.4 kcal/mol   activation energy 75.6 ± 0.4 kcal/mol
- C=CCC(=O)OCCC: ΔE -11.6 ± 0.4 kcal/mol   activation energy 80.7 ± 0.4 kcal/mol
- C=CCC(=O)CC.C=O: ΔE 19.4 ± 0.4 kcal/mol   activation energy 93.8 ± 0.4 kcal/mol

* * *

# CC(C)(C)CC(=O)CP(=O)(O)O
- CC(C)(C)/C=C(\O)CP(=O)(O)O: ΔE 11.0 ± 0.8 kcal/mol   activation energy 41.7 ± 0.9 kcal/mol
- CC(C)(C)C/C(O)=C/P(=O)(O)O: ΔE 2.8 ± 0.8 kcal/mol   activation energy 65.2 ± 0.8 kcal/mol
- CC(C)(C)C.O=C=CP(=O)(O)O: ΔE 25.8 ± 0.8 kcal/mol   activation energy 88.2 ± 0.9 kcal/mol
- CC(C)(C)C=C=O.CP(=O)(O)O: ΔE 28.1 ± 0.8 kcal/mol   activation energy 92.8 ± 0.8 kcal/mol

* * *

# N#Cc1ccc(CC(=O)CBr)cc1
- N#CC1=CC/C(=C\C(=O)CBr)C=C1: ΔE 26.0 ± 0.9 kcal/mol   activation energy 91.3 ± 0.9 kcal/mol

* * *

# O=C(CCCO)CC1CC1
- OC1(CC2CC2)CCCO1: ΔE -4.9 ± 0.4 kcal/mol   activation energy 37.0 ± 0.4 kcal/mol
- C=CCC(=O)CC1CC1.O: ΔE 14.5 ± 0.4 kcal/mol   activation energy 72.9 ± 0.4 kcal/mol
- OCC/C=C(\O)CC1CC1: ΔE 9.2 ± 0.4 kcal/mol   activation energy 74.2 ± 0.4 kcal/mol
- CC/C=C/C(=O)CCCO: ΔE -9.3 ± 0.4 kcal/mol   activation energy 79.8 ± 2.0 kcal/mol
- C=O.CCC(=O)CC1CC1: ΔE 20.0 ± 0.4 kcal/mol   activation energy 95.1 ± 0.4 kcal/mol

* * *

# N#CCC(=O)CC=O
- O=C1C=C=NC(O)C1: ΔE 39.3 ± 0.6 kcal/mol   activation energy 48.3 ± 0.6 kcal/mol
- C=CO.N#CC=C=O: ΔE 34.7 ± 0.6 kcal/mol   activation energy 50.2 ± 0.6 kcal/mol
- N#C/C=C1\CC(O)O1: ΔE 15.9 ± 0.6 kcal/mol   activation energy 52.5 ± 0.6 kcal/mol
- N#CCC(=O)/C=C/O: ΔE 2.6 ± 0.6 kcal/mol   activation energy 60.8 ± 0.6 kcal/mol
- N#CC/C(O)=C\C=O: ΔE 4.8 ± 0.6 kcal/mol   activation energy 61.6 ± 0.6 kcal/mol
- N#CC/C(O)=C/C=O: ΔE -4.3 ± 0.6 kcal/mol   activation energy 62.9 ± 0.6 kcal/mol
- N#C/C=C(/O)CC=O: ΔE 3.0 ± 0.6 kcal/mol   activation energy 63.1 ± 0.6 kcal/mol
- C=C=N.O=C=CC=O: ΔE 45.1 ± 0.6 kcal/mol   activation energy 64.7 ± 0.6 kcal/mol

* * *

# N#CCC(=O)CC(=O)N=[N+]=[N-]
- N#CCC(=O)Cc1nnno1: ΔE 14.8 ± 0.8 kcal/mol   activation energy 20.3 ± 0.8 kcal/mol
- N#CCC(=O)CN=C=O.N#N: ΔE -52.8 ± 0.8 kcal/mol   activation energy 28.6 ± 0.8 kcal/mol
- C=C(N=[N+]=[N-])OC(=O)CC#N: ΔE 17.6 ± 0.8 kcal/mol   activation energy 53.1 ± 0.8 kcal/mol
- N#CCC(=O)C=C=O.[N-]=[N+]=N: ΔE 27.1 ± 0.8 kcal/mol   activation energy 59.3 ± 0.8 kcal/mol
- C=C=N.[N-]=[N+]=NC(=O)C=C=O: ΔE 45.8 ± 0.8 kcal/mol   activation energy 65.5 ± 0.8 kcal/mol
- N#CCC(=O)C/N=N\N=C=O: ΔE 19.9 ± 0.8 kcal/mol   activation energy 73.8 ± 0.8 kcal/mol